Calculated reactions, lowest barriers found (electronic energies, gas phase; relative to separate molecules; products apart, ions in contact; closed-shell steps only; from a machine-learned potential)

Reactions of CCN(C)Cl.OC1=COCP1

| product | reaction energy (kcal/mol) | barrier (kcal/mol) |
|---|---|---|
| CCN(C)[PH]1(Cl)COC=C1O | -41.8 ± 0.8 | 22.9 ± 0.9 |

---

Reactions of O=C(F)B1CC1F

| product | reaction energy (kcal/mol) | barrier (kcal/mol) |
|---|---|---|
| [O+]#C[B-]1(F)CC1F | -43.2 ± 0.5 | 4.5 ± 0.5 |
| C=CB(F)C(=O)F | -72.1 ± 0.5 | 13.2 ± 0.5 |
| F.O=C(F)B1C=C1 | -7.1 ± 0.5 | 49.1 ± 0.5 |

---

Reactions of C[C@@H](Br)/C([SiH3])=C\C[C@H](C)O

| product | reaction energy (kcal/mol) | barrier (kcal/mol) |
|---|---|---|
| Br.C/C=C([SiH3])\C=C\C(C)O | +19.2 ± 0.8 | 45.6 ± 0.7 |
| C=C[C@H]([SiH3])[C@@H](C)Br.CC=O | +17.6 ± 0.7 | 47.0 ± 0.7 |
| C=CO.C=C[C@@H]([SiH3])[C@@H](C)Br | +26.6 ± 0.7 | 63.8 ± 0.7 |
| C[C@H]1C[C@H]([C@H]([SiH3])[C@@H](C)Br)O1 | +9.4 ± 0.7 | 70.9 ± 0.7 |
| C=C/C([SiH3])=C(/C)Br.CCO | +28.4 ± 0.7 | 75.5 ± 2.1 |
| C[C@H]1CC[C@@]([SiH3])([C@@H](C)Br)O1 | -7.7 ± 0.7 | 76.5 ± 0.7 |
| C/C=C(/[SiH3])C(C)Br.CC=O | +14.4 ± 0.7 | 89.5 ± 0.7 |

---

Reactions of C[SiH2]C(C)(F)F

| product | reaction energy (kcal/mol) | barrier (kcal/mol) |
|---|---|---|
| C[C@H](F)[Si@@H](C)F | -45.4 ± 0.4 | 42.3 ± 0.4 |
| C=C(F)[SiH2]C.F | +17.8 ± 0.4 | 60.6 ± 0.4 |
| C/[SiH]=C(\C)F.F | +40.1 ± 0.4 | 76.6 ± 0.4 |
| CC1(F)C[SiH2]1.F | +38.4 ± 0.4 | 87.0 ± 0.4 |
| C=[SiH]C(C)(F)F.[H][H] | +59.9 ± 0.4 | 95.1 ± 0.5 |
| C[SiH]1CC1(F)F.[H][H] | +51.3 ± 0.4 | 97.0 ± 0.5 |

---

Reactions of SCN/N=C1/CO1

| product | reaction energy (kcal/mol) | barrier (kcal/mol) |
|---|---|---|
| C=O.[C-]#[N+]NCS | +15.2 ± 0.5 | 30.6 ± 0.5 |
| [S-]C/[NH+]=N\C1CO1 | +25.0 ± 0.5 | 34.6 ± 0.5 |
| [S-]C[NH2+]/N=C1/CO1 | +27.4 ± 0.5 | 36.9 ± 0.5 |
| C=N/N=C1/CO1.S | +15.5 ± 0.5 | 46.3 ± 0.5 |

---

Reactions of C=[O+]CCF

| product | reaction energy (kcal/mol) | barrier (kcal/mol) |
|---|---|---|
| C/C=[O+]/CF | -13.9 ± 0.3 | 34.2 ± 0.4 |
| C=[O+]C(C)F | -6.6 ± 0.3 | 35.0 ± 0.4 |
| COC[CH+]F | +30.8 ± 0.3 | 41.8 ± 0.3 |
| C=C[O+]=C.F | +7.2 ± 0.3 | 67.0 ± 0.4 |

---

Reactions of C[O+]1[BH2-]C1CO.OC1=CCC=C1

| product | reaction energy (kcal/mol) | barrier (kcal/mol) |
|---|---|---|
| OC[C@H]1[BH2-][O+]1C[C@@H]1CCC=C1O | -21.4 ± 0.8 | 60.2 ± 0.9 |

---

Reactions of N=C1COC(S)(Cl)O1

| product | reaction energy (kcal/mol) | barrier (kcal/mol) |
|---|---|---|
| Cl.N=C1COC(=S)O1 | 0.0 ± 0.6 | 27.8 ± 0.6 |
| N=C(Cl)COC(=O)S | -11.9 ± 0.6 | 37.8 ± 0.6 |
| N=C(O)COC(=S)Cl | -3.1 ± 0.6 | 50.3 ± 0.6 |
| N=C(S)COC(=O)Cl | -9.3 ± 0.6 | 52.3 ± 0.6 |
| O=C(S)Cl.O=C1CN1 | +27.2 ± 0.6 | 60.4 ± 0.6 |

---

Reactions of CSC(Cl)NCO

| product | reaction energy (kcal/mol) | barrier (kcal/mol) |
|---|---|---|
| CS/C=N/CO.Cl | +10.3 ± 0.5 | 22.9 ± 0.5 |
| C=O.CSC(N)Cl | +16.6 ± 0.5 | 47.2 ± 0.5 |
| C=NC(Cl)SC.O | +15.3 ± 0.5 | 58.4 ± 0.5 |
| C[SH+]/C=N/CO.[Cl-] | +41.3 ± 0.5 | 59.1 ± 0.5 |

---

Reactions of CSC1=C(O)OCC(C)=N1

| product | reaction energy (kcal/mol) | barrier (kcal/mol) |
|---|---|---|
| C=C(C)/N=C(/SC)C(=O)O | -8.5 ± 0.7 | 29.4 ± 0.7 |
| CSC1=NC(C)=COC1O | -1.3 ± 0.7 | 50.2 ± 0.7 |
| CSC1N=C(C)[CH-][O+]=C1O | +34.8 ± 0.7 | 52.7 ± 0.7 |
| CSC(=C=O)/N=C(/C)CO | +20.4 ± 0.7 | 53.3 ± 0.7 |

---

Reactions of CSC1(C)CC=C1O

| product | reaction energy (kcal/mol) | barrier (kcal/mol) |
|---|---|---|
| C=C/C(O)=C(\C)SC | -9.6 ± 0.6 | 37.1 ± 0.6 |
| C=S.CC1=C(O)CC1 | +28.1 ± 0.6 | 43.8 ± 0.6 |
| CSC1(C)CCC1=O | -14.4 ± 0.6 | 67.5 ± 0.6 |
| CSC(C)CC=C=O | -8.9 ± 0.6 | 73.7 ± 0.6 |

---

Reactions of CC(C)=C(O)C(C)C

| product | reaction energy (kcal/mol) | barrier (kcal/mol) |
|---|---|---|
| CC(C)C(=O)C(C)C | -11.6 ± 0.3 | 60.5 ± 0.4 |
| C=C(C)C(O)C(C)C | +2.5 ± 0.3 | 80.0 ± 0.3 |